Calculated reactions (gas phase, no zero-point energy; ±0.8 kcal/mol)

product, barrier (kcal/mol)

Start: C=C=CC(=C)N1C=C(C)C1C
C=C=CC(=C)/N=C/C(C)=C/C	28.6